Loss of propene: 6 computed examples (electronic energies, gas phase; products apart, ions in contact; closed-shell steps only)

(barrier, reaction energy; kcal/mol)
- CC1=[O+]C1(C)C → C=CC.CC#[O+]: 23.8 ± 0.2, 1.0 ± 0.2
- C=CCN(O)CC → C/C=N\O.C=CC: 53.4 ± 0.6, 5.2 ± 0.5
- C/N=C1\[C@@H](F)[C@]1(OC)C(C)C → C=CC.CNC1=C(OC)C1F: 64.6 ± 0.9, 27.7 ± 0.8
- BC=C=C(C)OC(C)C → BC=C=C(C)O.C=CC: 67.2 ± 0.7, 20.1 ± 0.6
- CNCNC(C)C → C=CC.CNCN: 72.3 ± 0.5, 19.4 ± 0.5
- CCCC1(Br)C=C(C)CO1 → C=CC.CC1C=C(Br)OC1: 73.5 ± 0.7, 35.2 ± 0.7